Lowest calculated barriers found (gas phase, electronic energies; products apart; machine-learned potential)

reactant: C/C=C(/C=O)OCCC
product: C=CC.CCC(=O)C=O
barrier: 49.4 ± 0.4 kcal/mol
reaction energy: 9.2 ± 0.4 kcal/mol

reactant: C/C=C(/C=O)OCCC
product: C=CC(=O)C=O.CCC
barrier: 70.3 ± 2.0 kcal/mol
reaction energy: 10.1 ± 0.4 kcal/mol

reactant: C/C=C(/C=O)OCCC
product: CCCC(C)C(=O)C=O
barrier: 79.0 ± 2.0 kcal/mol
reaction energy: -14.4 ± 0.4 kcal/mol

reactant: C/C=C(/C=O)OCCC
product: CC=C=C=O.CCCO
barrier: 90.7 ± 0.4 kcal/mol
reaction energy: 33.8 ± 0.4 kcal/mol